Isomers by computed energy, eV (gas phase, electronic energies; best shapes found; ±0.02 eV)

C[C@H]1CCN(C)[C@@H]1C#N  0.00
C=CN(C)C(C#N)CC  0.66
CCC=C=NC/C=N\C  1.83

C[C@H]1C[C@@H]2S[C@]2(C)C1  0.00
C[C@H]1C=C[C@](C)(S)C1  0.27
C[C@H]1C=C[C@H](CS)C1  0.41
CC(=S)/C=C\C(C)C  0.85
C=CC(C)CC(C)=S  0.92

C=CNC(C)CC(=C)CN  0.00
C/C=N/[C@H](C)C[C@@]1(C)CN1  0.14
C=CN[C@H](C)C[C@@]1(C)CN1  0.39
C=CN[C@H](C)C[C@@]1(C)[CH-][NH2+]1  2.52

C/C=C/NC=C=O  0.00
C[C@H]1N[C@@H]1C=C=O  0.02
C#COC(C)C=N  1.14
C#CO/C(C)=C/N  1.22

CC1NCC=C1CCl  0.00
C/C=C(\C=C\N)CCl  0.17
C=C/C(=C\CN)CCl  0.55
N/C=C/C1(CCl)CC1  0.63
C=C[C@H](CCl)[C@@H]1CN1  1.08

C[C@]1(O)N[C@]1(N)C=O  0.00
CC1(O)NOC=C1N  1.12
CC(=O)NO/C=C/N  1.20
C[C@]12NOC[C@@]1(N)O2  1.61
C[C@]1(O)N2OC[C@]21N  2.22

CC(=O)CC(N)=O  0.00
CC(=O)/C=C(\N)O  0.42
CC(=O)CC(=N)O  0.55
CC1(O)CC(=O)N1  0.67
C/C(O)=C\C(=N)O  0.92
C=C(O)CC(=N)O  1.05

C/C=C1/C(=O)N=C(C)C1C  0.00
C/C=C1\C(=O)N=CC1(C)C  0.26
CC=C=C(C)C(C)N=C=O  1.07
CC#CC(C)C(=O)/N=C\C  1.60
C/C=C(C)/C(=C\C)OC#N  1.68

N=C[C@H]1NC[C@H](C=O)S1  0.00
N=CC1NCOC=CS1  0.74
N=C/C=N/CC(O)C=S  0.92
C=NC(C=N)S/C=C\O  1.04
C=N/C=C\NC(O)C=S  1.04
N=C/C=N\CC(O)C=S  1.10

CC1CN=NN1  0.00
CC(N)C=[N+]=[N-]  0.34
C=CC/N=N\N  0.84
CC/C=N\N=N  0.85
C=CCNN=N  0.90
CC1=[NH+][N-]NC1  1.49